Isomers, calculated energies in kJ/mol (gas phase, electronic energies; best shapes found; machine-learned potential)

CC1CCNC=C1S < C[C@H]1CCN[C@H]2S[C@@H]12 < CC1CCNCC1=S < C=CC(C)/C(S)=C\N < C=N/C=C(/S)C(C)C
0, 11 ± 2, 17 ± 2, 74 ± 2, 77 ± 2

---

COC1(Cl)NCCO1 < CO/C(Cl)=N/CCO < C=CNC(O)(Cl)OC < CO/C(Cl)=N\CCO
0, 21 ± 2, 27 ± 2, 44 ± 2

---

COP(C)(=O)OC < COP(OC)OC < COP(CO)OC
0, 154 ± 2, 238 ± 2

---

CB(C)O/N=C(/O)Cl < CB1ON(C)C1(O)Cl < CB(C)C(O)(Cl)N=O
0, 80 ± 2, 188 ± 2

---

C/N=C(/O)C1(C)C=CC=N1 < C#CC/N=C(\C)C(=O)NC < C#CC/N=C(C)/C(O)=N\C
0, 77 ± 3, 157 ± 3

---

CC(C)(C)C(=N)CCO < CC1(C)CC1(N)CCO < CC(C)(C)[C@H]1N[C@H]1CO
0, 59 ± 3, 80 ± 3

---

CC1(C)CCC(N)O1 < C[C@H]1CC[C@@H](N)OC1 < CCC(C)COC=N < C=C(C)CCC(N)O ≈ CC(CO)CCC=N < CC(CO)C/C=C/N
0, 10 ± 2, 48 ± 2, 59 ± 2, 59 ± 2, 78 ± 2

---

COC(C=O)C=S < COC(=C=S)CO < COC1(C=S)CO1 < C=[O+]/C(=C/[S-])OC
0, 46 ± 2, 59 ± 2, 188 ± 9

---

CC(N)C(=O)CC#N < [C-]#[N+]CC(=O)C(C)N < C[C@H](N)C(=O)[C@H]1C=N1 < CC1[NH2+]C=NC=C1[O-] < C/C(N)=C(\O)C1C=N1 < CC(N)/C(O)=C1C=N/1 < C/C(N)=C(/[O-])C1C=[NH+]1
0, 101 ± 2, 167 ± 2, 172 ± 2, 209 ± 2, 266 ± 3, 331 ± 9

---

C=C1CC(C)(CCC)OC1=C < C=C(O)C(=C)/C=C(\C)CCC < C=C(/C=C(\C)C(=C)O)CCC
0, 47 ± 2, 48 ± 2